Computed activation energies (gas phase, no zero-point energy; relative to separate molecules; closed-shell steps only; machine-learned potential)

From OC(CCl)CBr
  Br.CC(=O)CCl   barrier 55 ± 1 kcal/mol
  Br.ClCC1CO1   barrier 64 ± 1 kcal/mol
  Br.O=CCCCl   barrier 64 ± 1 kcal/mol
  Br.C=C(O)CCl   barrier 65 ± 1 kcal/mol
  OCC(Cl)CBr   barrier 65 ± 1 kcal/mol
  C=C(O)CBr.Cl   barrier 67 ± 1 kcal/mol
  Cl/C=C/CBr.O   barrier 75 ± 1 kcal/mol
  ClC/C=C/Br.O   barrier 75 ± 1 kcal/mol
  Cl/C=C\CBr.O   barrier 75 ± 1 kcal/mol
  CBr.O=CCCl   barrier 95 ± 1 kcal/mol
  CCl.O=CCBr   barrier 113 ± 1 kcal/mol


From C/C=N\C1CCC(=S)C1
  C/C=[NH+]\C1CC=C([S-])C1   barrier 40 ± 1 kcal/mol
  C/C=[NH+]\C1C=C([S-])CC1   barrier 49 ± 1 kcal/mol
  C=C/N=C\CCC(C)=S   barrier 66 ± 1 kcal/mol


From CC1CPC1=S.SC1COCS1
  C[C@@H]1CP[C@]1(S)S[C@H]1COCS1   barrier 19 ± 1 kcal/mol
  C[C@@H](CP)C(=S)S[C@@H]1COCS1   barrier 44 ± 1 kcal/mol
  CCCPC(=S)SC1COCS1   barrier 63 ± 1 kcal/mol


From C=C(C=O)C(=C)C(C)C(C)=O
  C=C1[C@@H](C)C(=O)C[C@@]1(C)C=O   barrier 58 ± 2 kcal/mol
  CC(=O)[C@@H](C)C1=C[C@@]1(C)C=O   barrier 79 ± 2 kcal/mol
  C=C1/C(=C/O)CCC1C(C)=O   barrier 83 ± 1 kcal/mol
  C[C@@H]1C2=C(C=O)C[C@@]1(C)OC2   barrier 89 ± 2 kcal/mol


From C=C=CCC.CS
  C=C(CCC)SC   barrier 48 ± 1 kcal/mol
  CC/C=C(\C)SC   barrier 50 ± 1 kcal/mol


From C=C=C1C=CSN1
  C=Cc1ccsn1   barrier 36 ± 1 kcal/mol
  C=C1SC=CC1=N   barrier 47 ± 2 kcal/mol
  C=C1N/C1=C\C=S   barrier 48 ± 1 kcal/mol
  C=C=C1C[C]SN1   barrier 62 ± 1 kcal/mol
  C#CC1=CCSN1   barrier 84 ± 1 kcal/mol